Substitution at oxygen: 6 computed examples (gas phase, no zero-point energy; relative to separate molecules; products apart, ions in contact; closed-shell steps only; machine-learned potential)

barrier, reaction energy in kJ/mol
- C#[N+][O-].COC(=O)OCN(C)C → C=[N+](C)C.COC(=O)O/C=N\[O-]: 118 ± 4, +88 ± 4
- C#[N+][O-].COC(=O)OCCl → C#N.COC(=O)[O+]([O-])CCl: 294 ± 3, +294 ± 3
- COC(=O)OCS(C)=O.P → COC(=O)OCSC.O=[PH3]: 222 ± 3, -126 ± 3
- C#[N+][O-].COC(=O)OCSC → C#N.COC(=O)OCS(C)=O: 388 ± 9, -139 ± 3
- C=[O+][O-].COC(=O)OC → C=O.COC(=O)[O+](C)[O-]: 107 ± 2, +110 ± 2
- C#[N+][O-].COC(=O)OCc1cccs1 → C#N.COC(=O)OCC1=CC=CS1=O: 220 ± 4, -52 ± 4